Computed reactant, transition state and product (gas phase, electronic energies; ±0.7 kcal/mol)

C=NC(C)(OCF)C1CC1 → C/N=C(/C)C1CC1.O=CF

Start (Å)
C 2.3 -0.0 -1.1
N 1.2 -0.6 -1.0
C 0.2 -0.2 0.1
C 0.8 -0.5 1.4
O -1.0 -0.9 -0.1
C -0.9 -2.3 -0.2
F -1.0 -2.8 1.1
C -0.2 1.2 -0.1
C -1.2 1.7 -1.1
C -1.5 1.8 0.4
H 3.0 -0.4 -1.8
H 2.6 0.8 -0.4
H 1.6 0.1 1.6
H 1.1 -1.5 1.5
H 0.0 -0.3 2.2
H -1.8 -2.7 -0.7
H 0.0 -2.7 -0.6
H 0.7 1.9 0.1
H -1.0 2.6 -1.6
H -1.7 0.9 -1.7
H -2.2 1.0 0.8
H -1.5 2.7 0.8

Saddle point (Å), 43 kcal/mol above the start
C 1.5 -0.7 -1.3
N 1.6 -0.8 -0.0
C 0.6 -0.1 0.7
C 0.6 -0.3 2.1
O -0.9 -1.2 0.2
C -0.8 -1.8 -0.9
F -0.5 -3.2 -0.8
C 0.1 1.2 0.2
C -0.8 1.5 -0.9
C -1.2 1.7 0.6
H 2.1 -1.4 -1.9
H 1.1 0.2 -1.9
H 1.3 0.4 2.6
H 1.0 -1.3 2.4
H -0.4 -0.2 2.5
H -1.6 -1.7 -1.7
H 0.2 -1.4 -1.5
H 0.9 2.0 0.3
H -0.7 2.4 -1.5
H -1.3 0.7 -1.4
H -1.9 1.0 1.0
H -1.3 2.7 0.9

Product (Å), -8 kcal/mol from the start
C 1.2 -0.4 -1.9
N 1.2 -0.8 -0.5
C 0.8 0.0 0.4
C 0.9 -0.4 1.8
O -2.0 -1.6 0.2
C -1.3 -2.5 0.2
F -1.8 -3.8 0.3
C 0.3 1.4 0.1
C -0.9 1.6 -0.8
C -1.0 1.9 0.7
H 2.1 -0.8 -2.4
H 1.2 0.7 -2.1
H 1.4 0.3 2.4
H 1.3 -1.4 1.9
H -0.1 -0.4 2.2
H -0.2 -2.5 -0.0
H 0.4 -0.9 -2.4
H 1.1 2.2 -0.0
H -0.9 2.4 -1.5
H -1.4 0.7 -1.2
H -1.6 1.1 1.3
H -1.1 2.9 1.0

Changing bonds at start, saddle and product (Å; atoms numbered as listed): C3–O5 1.43, 1.94, 3.27; C6–H17 1.09, 1.29, 3.52; C1–H17 3.48, 1.41, 1.09


CON(C)C#CCl → C=O.CN=C=CCl (loss of formaldehyde)

Start (Å)
C 0.8 0.5 -1.4
O 0.5 -0.8 -1.1
N -0.2 -0.9 0.2
C 0.8 -0.6 1.3
C -1.3 -0.3 0.2
C -2.4 0.3 0.3
Cl -3.9 1.0 0.3
H 1.6 0.9 -0.8
H 1.2 0.4 -2.4
H -0.1 1.1 -1.4
H 1.1 0.4 1.3
H 0.3 -0.9 2.2
H 1.6 -1.3 1.2

Saddle point (Å), 24 kcal/mol above the start
C 0.5 0.7 -1.5
O 1.0 -0.4 -0.9
N -0.2 -1.1 0.4
C 0.8 -1.2 1.5
C -1.2 -0.3 0.4
C -1.8 0.8 -0.0
Cl -3.1 1.6 -0.4
H 1.1 1.6 -1.4
H 0.3 0.5 -2.6
H -0.5 1.0 -1.0
H 1.0 -0.2 1.9
H 0.3 -1.7 2.3
H 1.6 -1.7 1.2

Product (Å), -44 kcal/mol from the start
C 1.7 0.7 -1.8
O 1.9 0.0 -0.8
N -0.8 -1.3 0.6
C 0.3 -1.4 1.5
C -1.3 -0.2 0.3
C -1.9 0.9 -0.2
Cl -3.2 1.6 0.7
H 1.7 1.8 -1.7
H 1.5 0.3 -2.8
H -1.6 1.4 -1.1
H 0.6 -0.4 1.9
H 0.0 -2.1 2.3
H 1.1 -1.8 1.0

Bond lengths, start to saddle to product (Å; atoms in order): C1–H10 1.09, 1.18, 3.41; O2–N3 1.42, 1.88, 3.35; C6–H10 2.97, 1.64, 1.08


CCC(=N)[C@@H](C)[C@@](C)(N)F → C=C(N)C(C)C(=N)CC.F (loss of hydrogen fluoride)

Start (Å)
C -0.2 0.7 -2.9
C 0.9 0.1 -2.0
C 0.4 -0.7 -0.9
N 0.4 -2.0 -0.7
C -0.3 0.2 0.2
C -1.8 -0.2 0.4
C 0.5 0.0 1.5
C 0.2 1.1 2.5
N 0.4 -1.2 2.1
F 1.9 0.3 1.1
H -0.8 1.4 -2.3
H -0.9 -0.0 -3.3
H 0.2 1.3 -3.7
H 1.5 -0.6 -2.7
H 1.6 0.8 -1.7
H 0.8 -2.4 -1.5
H -0.2 1.2 -0.1
H -2.2 0.4 1.2
H -1.8 -1.3 0.7
H -2.3 -0.0 -0.5
H 0.8 1.0 3.4
H 0.3 2.1 2.1
H -0.8 1.0 2.9
H 0.6 -2.0 1.4
H 1.0 -1.3 2.9

Saddle point (Å), 34 kcal/mol above the start
C -0.4 0.7 -2.7
C 0.8 0.1 -1.9
C 0.3 -0.7 -0.8
N 0.6 -1.9 -0.6
C -0.4 0.0 0.3
C -1.9 -0.5 0.4
C 0.2 -0.1 1.7
C 0.4 1.1 2.5
N 0.7 -1.2 2.0
F 2.0 1.3 0.5
H -1.0 1.4 -2.1
H -1.0 -0.1 -3.1
H 0.0 1.3 -3.6
H 1.4 -0.5 -2.6
H 1.4 0.9 -1.5
H 1.1 -2.3 -1.3
H -0.4 1.1 0.1
H -2.4 0.0 1.2
H -1.9 -1.6 0.6
H -2.4 -0.3 -0.5
H 0.7 1.0 3.5
H 1.2 1.5 1.8
H -0.5 1.8 2.4
H 0.7 -1.9 1.3
H 1.1 -1.3 2.9

Product (Å), 11 kcal/mol from the start
C -0.5 0.8 -2.7
C 0.7 0.2 -1.9
C 0.3 -0.6 -0.7
N 0.6 -1.9 -0.6
C -0.5 0.0 0.4
C -1.9 -0.6 0.4
C 0.1 -0.1 1.7
C 0.4 1.1 2.4
N 0.4 -1.3 2.2
F 2.7 1.4 0.6
H -1.2 1.4 -2.0
H -1.1 -0.1 -3.1
H -0.2 1.4 -3.5
H 1.3 -0.3 -2.5
H 1.3 1.1 -1.5
H 1.1 -2.2 -1.4
H -0.7 1.1 0.1
H -2.5 -0.2 1.2
H -1.8 -1.7 0.6
H -2.5 -0.5 -0.5
H 0.8 1.0 3.4
H 2.0 1.2 1.2
H 0.1 2.0 2.1
H 0.6 -2.0 1.4
H 1.0 -1.4 3.0

Bond lengths, start to saddle to product (Å; atoms in order): C7–F10 1.44, 2.53, 3.13; C8–H22 1.09, 1.18, 2.00; F10–H22 2.54, 1.50, 0.94